Loss of ammonia, calculated barrier and reaction energy (electronic energies, gas phase; products apart; closed-shell steps only; machine-learned potential, ±0.6 kcal/mol)

barrier, reaction energy in kcal/mol
CN(CO)OCCN | C=CON(C)CO.N | 77.4 | +13.0
C[C@@]1(N)CC[C@@H](P)S1 | CC1=CCC(P)S1.N | 70.7 | +14.8
CC(C)(N)C(F)C#CN | C=C(C)C(F)C#CN.N | 75.2 | +19.7
CC1(N)C=NCC1=O | C=C1C=NCC1=O.N | 69.9 | +13.8
CO[C@@]1(N)[C@H](C)[C@@H](N)[C@]1(N)F | CO[C@@]1(N)C(C)=C[C@]1(N)F.N | 75.1 | +22.7
CC(NN)C(=O)F | CC(=N)C(=O)F.N | 53.1 | -11.9
CN(CCN)C(F)(Cl)C=N | C=CN(C)C(F)(Cl)C=N.N | 67.5 | +11.0
C=C1B(C)C[C@@H](N)[C@@H]1C | C=C1B(C)C=CC1C.N | 50.3 | +9.9
CCOC(/C=N/N)=N/C | CCO/C(C#N)=N/C.N | 60.7 | -15.3
C=C[C@@H](CN)[C@H](Cl)OC | C=CC(=C)C(Cl)OC.N | 61.4 | +11.9
C=C1CNBNC(N)C1 | C=C1CC=NBNC1.N | 55.7 | +25.2
CC(C)(N)/C(F)=C/Cl | C=C(C)/C(F)=C/Cl.N | 72.2 | +14.2